Isomers by computed energy, kcal/mol (gas phase, electronic energies; best shapes found; ±0.6 kcal/mol)

CSCc1cccc(O)c1 < CSCC1=CC(=O)CC=C1 ≈ CSCC1=CC=CC(=O)C1
0, 17, 17

CC1=CC=C(Cl)C1 < CC1=C/C(=C/Cl)C1 < C=C1C=C(CCl)C1 < C=C(C)C=C=CCl < CC1=CC(CCl)=C1
0, 27, 29, 32, 61

C/C=C1/CSC=C1O < CC1C/C1=C(/O)C=S < CC1=C(/C(O)=C/S)C1 < C[C@H]1C[C@]12C(=O)[C@@H]2S ≈ C[C@H]1C[C@@]12C(=O)[C@H]2S < CC1C=C1/C(O)=C\S
0, 32, 40, 43, 43, 47

C=C(C)C(C)(N=C=S)ON < C/C(CSC#N)=C(\C)ON < C=C(C)C1(C)N=C([S-])[NH2+]O1
0, 3, 10

CC1(F)CN=CS1 < FCC1CSC=N1 ≈ FCC1CN=CS1 < FC1CN=CSC1 < C=C(F)CNC=S < [C-]#[N+]CC(F)CS
0, 4, 4, 6, 14, 26

Sc1cccc(CBr)c1 < S=C1C=CCC(CBr)=C1 < S=C1C=CC=C(CBr)C1 < S=C1C=C(CBr)C=CC1 ≈ C=C1C=CC(Br)C(S)=C1 < SC1=CC=C=C(CBr)C1
0, 19, 22, 23, 23, 73